[1,4] shift of a group, calculated (electronic energies, gas phase; closed-shell steps only; machine-learned potential)

(reaction energy; kcal/mol)
CP(C)[C@H]1C(=O)NC(=O)[C@H]1[N+](=O)[O-] → CP(C)(=O)[C@H]1C(=O)NC(=O)[C@H]1N=O: -37.9 ± 0.9
C[O+]1CC1C#N → C[N+]#CC1CO1: -22.1 ± 0.4
C/C(=C\F)NC(C)C → C[CH-]/[NH+]=C(/C)C(C)F: +27.8 ± 0.6
NN(S)C1=C(C(=O)O)S1 → O=C(O)C1=C([S-])N(S)[NH2+]1: -14.6 ± 0.7